Calculated relative energies of isomers, kcal/mol (gas phase, electronic energies; best shapes found; machine-learned potential)

CN(C)C(F)=S < CS/C(C)=N/F < CC(=S)N(C)F < C=C(S)N(C)F
0.0, 39.4 ± 0.4, 45.4 ± 0.4, 58.9 ± 0.4

---

CC(=S)C1=C[C@H](Br)C[SiH2][C@@H]1C < C[SiH2]/C(C)=C(\C=C\Br)C(C)=S < CC(=[SiH2])/C(=C\C(C)Br)C(C)=S
0.0, 12.5 ± 0.8, 35.7 ± 0.8

---

C=CC(N=C=O)c1ccc(C)cc1 < Cc1ccc(C2(N=C=O)CC2)cc1 < C=C/C(=N/C=O)c1ccc(C)cc1 < CC1=C[C@H]2C[C@@H]3[C@H](N=C=O)[C@]23C=C1
0.0, 4.7 ± 0.9, 10.3 ± 0.9, 40.8 ± 0.9

---

CC1N=C(CN=O)S1 < C/C=N/CC(=S)N=O < C[C@H]1S[C@]2(N=O)CN12
0.0, 8.7 ± 0.6, 21.2 ± 0.6

---

C=C[C@H]1C[C@H]1P(C)O < C=CC(C)P(C)C=O < C=CC(CC=O)PC < C[C@@H]1O[C@@H]2C[C@H]1P2C < C=C[C@H]1C[C@@H](O)P1C < C=PC(O)C/C=C/C < C=PC(O)C/C=C\C
0.0, 6.7 ± 0.6, 8.7 ± 0.6, 9.0 ± 0.6, 12.0 ± 0.6, 19.3 ± 0.6, 21.7 ± 0.6

---

N#CC1C=CNC1 < N#CC1[CH-][NH+]=CC1 < C=[NH+][CH-]/C=C/C#N
0.0, 30.8 ± 0.5, 32.7 ± 0.5